Computed reactions, easiest found (gas phase, electronic energies; products apart; machine-learned potential, ±0.6 kcal/mol)

{
 "reactant": "CCC(C)(Br)O[SiH2]C",
 "reactions_kcal_mol": [
  {
   "product": "Br.C=C(CC)O[SiH2]C",
   "barrier": 28.9,
   "reaction_energy": 21.1,
   "type": "loss of hydrogen bromide"
  },
  {
   "product": "Br.C/C=C(/C)O[SiH2]C",
   "barrier": 32.5,
   "reaction_energy": 20.6,
   "type": "loss of hydrogen bromide"
  },
  {
   "product": "C/C=C(/C)Br.C[SiH2]O",
   "barrier": 71.7,
   "reaction_energy": 16.5
  },
  {
   "product": "C=C(Br)CC.C[SiH2]O",
   "barrier": 71.9,
   "reaction_energy": 19.1
  }
 ]
}